Calculated relative energies of isomers, kcal/mol (gas phase, electronic energies; best shapes found; machine-learned potential)

isomer,energy
SCC1(Cl)CCCO1,0.0
CCC1(OCCl)CS1,19.5 ± 0.6
C/C=C(\CS)OCCl,21.1 ± 0.6
CC/C(=C/S)OCCl,22.4 ± 0.6
C=CC(CS)OCCl,25.2 ± 0.6
SCC1(OCCl)CC1,29.9 ± 0.6

isomer,energy
O=C1CCNSN1,0.0
OC1=NSNCC1,1.9 ± 0.5
CCNSN=C=O,5.3 ± 0.5
N=C(O)CCN=S,27.5 ± 2.1
N=CCC(O)N=S,38.6 ± 2.1
C=C(O)N=S=NC,40.9 ± 0.5

isomer,energy
O=C1CCB(C2CC2)S1,0.0
O=C1CCB(S)[C@@H]2C[C@H]12,2.4 ± 0.6
O=C1CCB(S)C12CC2,3.4 ± 0.6
O=C=CCB(S)C1CC1,29.3 ± 0.6

isomer,energy
C[C@@H]1CCC[C@@H](Cl)CC1,0.0
CC(C)[C@@H]1C[C@H](Cl)[C@H]1C,14.5 ± 0.6
C=CC(Cl)CCC(C)C,16.4 ± 0.6
CC(C)CC[C@@H]1C[C@H]1Cl,24.4 ± 0.6

isomer,energy
C=C1ONSC1(F)/C=C/C,0.0
C#C[C@@]1(F)C[C@@H](C)ONS1,10.8 ± 0.7
C#C[C@@]1(F)SNO[C@@H]1CC,18.1 ± 0.7
C#CC(F)(/C=C/C)SNO,26.8 ± 0.7
C=C[C@@H]1C(=C)[C@]1(F)SNO,31.2 ± 0.7

isomer,energy
O=NOC(Cl)CCCC(=O)O,0.0
O=C(O)CCCC(Cl)[N+](=O)[O-],2.9 ± 0.8
O=NO[C@@]1(O)CCC[C@H](Cl)O1,8.1 ± 0.8
O=C(O)CCCO/[N+]([O-])=C/Cl,27.9 ± 0.8

isomer,energy
CC(=O)CCC(Cl)C(F)(F)F,0.0
O=CCCCC(Cl)C(F)(F)F,9.3 ± 0.8
OC/C=C/CC(Cl)C(F)(F)F,20.6 ± 0.8
OC/C=C\CC(Cl)C(F)(F)F,21.0 ± 0.8
FC(F)(F)[C@@H](Cl)CC[C@@H]1CO1,29.4 ± 0.8

isomer,energy
C=C(C#N)CC([O-])CN,0.0
C=C(C#N)[CH-]C(O)CN,4.3 ± 0.6
[CH-]=C(C#N)CC(O)CN,10.1 ± 0.6
C=C(C#N)CC(O)[CH-]N,34.7 ± 0.6

isomer,energy
CC#CC(Cl)CCCC(=O)O,0.0
CC(Cl)=C=CCCCC(=O)O,0.3 ± 0.8
C/C=C1/OC(O)=CCCC1Cl,5.8 ± 0.8
CC1=C=C(Cl)CCCC1(O)O,19.5 ± 0.8

isomer,energy
C=C(N)CC(O)/C=C(\[O-])O,0.0
C=C(N)CC([O-])CC(=O)O,1.2 ± 0.7
C=C([NH-])CC(O)CC(=O)O,2.6 ± 0.7
C=C(N)[CH-]C(O)CC(=O)O,22.3 ± 0.7
C=C(N)C[C-](O)CC(=O)O,39.8 ± 0.7